Computed reactant, transition state and product (gas phase, electronic energies; from a machine-learned potential, ±0.6 kcal/mol)

C=C1NCCCC1(O)O → C=C1NCCCC1=O.O (loss of water)

Start (Å)
C 2.013 -0.736 1.111
C 0.789 -0.471 0.646
N -0.333 -0.236 1.459
C -1.105 0.965 1.128
C -1.548 0.910 -0.322
C -0.344 0.723 -1.234
C 0.447 -0.511 -0.832
O 1.621 -0.588 -1.604
O -0.350 -1.648 -1.110
H 2.218 -0.710 2.173
H 2.808 -0.986 0.430
H -0.072 -0.249 2.434
H -0.509 1.873 1.292
H -1.967 1.003 1.792
H -2.236 0.075 -0.456
H -2.078 1.827 -0.576
H -0.643 0.602 -2.275
H 0.327 1.583 -1.172
H 1.521 -1.379 -2.138
H -0.351 -2.211 -0.332

Saddle point (Å), 41.0 kcal/mol above the start
C 2.053 -0.751 1.128
C 0.849 -0.401 0.661
N -0.293 -0.196 1.446
C -1.113 0.970 1.112
C -1.526 0.905 -0.346
C -0.297 0.822 -1.239
C 0.633 -0.288 -0.823
O 1.610 -0.623 -1.630
O -0.251 -1.720 -1.228
H 2.246 -0.818 2.190
H 2.841 -0.974 0.428
H -0.068 -0.229 2.430
H -0.571 1.906 1.298
H -1.989 0.955 1.758
H -2.146 0.024 -0.506
H -2.117 1.785 -0.597
H -0.549 0.677 -2.287
H 0.295 1.741 -1.165
H 0.813 -1.631 -1.742
H -0.215 -2.319 -0.472

Product (Å), +2.0 kcal/mol from the start
C 2.126 -0.810 1.165
C 0.993 -0.261 0.700
N -0.129 0.005 1.485
C -1.018 1.100 1.120
C -1.417 0.954 -0.334
C -0.172 1.012 -1.209
C 0.885 0.030 -0.770
O 1.645 -0.484 -1.566
O -0.810 -2.339 -1.459
H 2.263 -1.021 2.217
H 2.911 -1.062 0.471
H 0.073 -0.040 2.471
H -0.547 2.080 1.273
H -1.891 1.044 1.767
H -1.920 -0.002 -0.478
H -2.108 1.749 -0.612
H -0.384 0.829 -2.260
H 0.284 2.005 -1.130
H 0.068 -2.191 -1.822
H -0.644 -2.763 -0.615

Bond lengths, start to saddle to product (Å; atoms in order): C7–O9 1.42, 1.73, 2.99; O8–H19 0.96, 1.29, 2.34; O9–H19 2.15, 1.18, 0.96


C=[N+]([O-])[O-].CS(=O)(=O)Cl → C=[N+]([O-])OS(C)(=O)=O.[Cl-] (substitution at sulfur)

Start (Å)
C 0.842 0.851 -0.001
S 2.566 1.005 0.206
O 3.272 0.632 -0.973
O 2.988 0.526 1.478
Cl 2.762 3.085 0.319
H 0.559 1.363 -0.914
H 0.583 -0.219 -0.079
H 0.353 1.283 0.866
C -2.925 -1.832 -0.147
N -1.819 -1.116 -0.242
O -0.666 -1.697 -0.224
O -1.869 0.164 -0.349
H -3.858 -1.299 -0.169
H -2.820 -2.896 -0.058

Saddle point (Å), 6.3 kcal/mol above the start
C 0.014 1.573 -0.807
S 1.271 0.526 -0.095
O 2.180 -0.096 -0.991
O 1.057 0.175 1.268
Cl 2.587 2.376 0.301
H 0.250 1.614 -1.866
H -0.945 1.093 -0.629
H 0.121 2.544 -0.341
C -1.073 -2.173 0.971
N -1.145 -1.228 0.069
O -0.108 -1.051 -0.736
O -2.156 -0.465 -0.068
H -1.923 -2.304 1.614
H -0.160 -2.735 1.024

Product (Å), -7.6 kcal/mol from the start
C 0.457 1.462 -0.563
S 1.012 -0.126 -0.143
O 2.152 -0.503 -0.899
O 0.948 -0.344 1.262
Cl 2.179 4.144 0.170
H 0.388 1.506 -1.644
H -0.513 1.607 -0.095
H 1.188 2.212 -0.194
C -1.374 -2.225 0.766
N -1.357 -1.209 -0.043
O -0.144 -1.132 -0.817
O -2.210 -0.355 -0.268
H -2.265 -2.355 1.352
H -0.493 -2.831 0.831

Bond lengths, start to saddle to product (Å; atoms in order): S2–Cl5 2.09, 2.31, 4.44; S2–O11 4.23, 2.19, 1.67